Easiest calculated reactions found for C1CS1, by partner (gas phase, electronic energies; relative to separate molecules; closed-shell steps only; machine-learned potential, ±0.015 eV)

- hydrogen sulfide → SCCS (barrier 2.52 eV, reaction energy -0.81 eV)
- hydrogen cyanide → N=CC1CS1 (barrier 3.99 eV, reaction energy -0.45 eV)
- diazomethane → C=NN=S1CC1 (barrier 1.21 eV, reaction energy +0.81 eV)
- hydrazine → N[NH2+]CC[S-] (barrier 1.39 eV, reaction energy +1.21 eV)
- hydroxylamine → NOCCS (barrier 2.01 eV, reaction energy -0.63 eV)